Calculated reactions, lowest barriers found (gas phase, electronic energies; relative to separate molecules; products apart, ions in contact)

Start: C=[N+](C)[O-].O=CC(F)F

| product | barrier (kcal/mol) | reaction energy (kcal/mol) | kind |
|---|---|---|---|
| CN1COC(C(F)F)O1 | 2 ± 1 | -23 ± 1 | [3+2] cycloaddition |
| C=[N+]([O-])CC(O)C(F)F | 15 ± 1 | -25 ± 1 | addition |
| CN(O)COC=C(F)F | 34 ± 1 | 0 ± 1 | addition |
| [CH]N(C)O[C@H](F)[C@@H](O)F | 39 ± 1 | 15 ± 1 |  |
| C=NC.O=COC(F)F | 52 ± 1 | -51 ± 1 |  |
| C=NOC(OC)C(F)F | 56 ± 1 | -18 ± 1 |  |
| C=[N+]=O.CF.[O-]/C=C\F | 97 ± 2 | 57 ± 2 | loss of fluoromethane |


Start: NC1=NNC(F)C1

| product | barrier (kcal/mol) | reaction energy (kcal/mol) | kind |
|---|---|---|---|
| F.Nc1cc[nH]n1 | 36 ± 1 | -4 ± 1 | loss of hydrogen fluoride |
| F.NC1=NN=CC1 | 42 ± 1 | 12 ± 1 | loss of hydrogen fluoride |
| N=C1CC(F)NN1 | 60 ± 1 | 9 ± 1 | [1,3] hydrogen shift |
| NC1=CC(F)[NH2+][N-]1 | 64 ± 1 | 37 ± 1 | hydrogen shift |
| CC(F)NN=C=N | 102 ± 1 | 26 ± 1 |  |


Start: CC(=O)NCOC(=O)O

| product | barrier (kcal/mol) | reaction energy (kcal/mol) | kind |
|---|---|---|---|
| C=NC(C)=O.O=C(O)O | 33 ± 1 | 27 ± 1 |  |
| C/C(O)=N\COC(=O)O | 48 ± 1 | 14 ± 1 | [1,3] hydrogen shift |
| C=C(O)NCOC(=O)O | 71 ± 1 | 26 ± 1 | [1,3] hydrogen shift |
| C.O=C=NCOC(=O)O | 92 ± 1 | 19 ± 1 | loss of methane |